Lowest calculated barriers found (gas phase, no zero-point energy; products apart; closed-shell steps only; machine-learned potential)

**N/N=C/C=C/C1CO1**
- N/N=C/C/C=C\C=O: barrier 214 ± 9 kJ/mol, ΔE = -73 ± 2 kJ/mol
- CC(=O)/C=C/C=N/N: barrier 269 ± 9 kJ/mol, ΔE = -123 ± 2 kJ/mol
- NNC=C=CC1CO1: barrier 320 ± 2 kJ/mol, ΔE = +118 ± 2 kJ/mol
- N/N=C/C=C=CCO: barrier 324 ± 2 kJ/mol, ΔE = +10 ± 2 kJ/mol
- NN/C=C\[C@H]1[C@@H]2O[C@H]12: barrier 348 ± 2 kJ/mol, ΔE = +201 ± 2 kJ/mol


**N/C=C\C=N\S**
- N=C/C=C\NS: barrier 48 ± 2 kJ/mol, ΔE = +15 ± 2 kJ/mol


**N=C/C=C\C1CCC1**
- N/C=C\[C@H]1[C@@H]2CC[C@H]12: barrier 251 ± 2 kJ/mol, ΔE = +46 ± 2 kJ/mol
- CCC/C=C/C=C=N: barrier 281 ± 3 kJ/mol, ΔE = -2 ± 2 kJ/mol
- C#N.C=CC1CCC1: barrier 437 ± 2 kJ/mol, ΔE = +51 ± 2 kJ/mol


**O/C=C\C=N\CO**
- O=C/C=C\NCO: barrier 15 ± 2 kJ/mol, ΔE = -24 ± 2 kJ/mol


**C=C/C=N\P(C)C**
- CC/C=C\N=P\C: barrier 227 ± 2 kJ/mol, ΔE = +17 ± 2 kJ/mol
- C=CC=N.C=PC: barrier 229 ± 2 kJ/mol, ΔE = +135 ± 2 kJ/mol
- C.C=C=C/N=P/C: barrier 330 ± 2 kJ/mol, ΔE = +165 ± 2 kJ/mol
- CP1CCCC=N1: barrier 373 ± 2 kJ/mol, ΔE = -77 ± 2 kJ/mol


**Cc1ccc(/C=C\C=N)cc1**
- CC1=CC2C(=N)CC=C2C=C1: barrier 329 ± 9 kJ/mol, ΔE = +52 ± 3 kJ/mol
- C#N.C=Cc1ccc(C)cc1: barrier 457 ± 9 kJ/mol, ΔE = +47 ± 3 kJ/mol